Computed reactions and barriers (electronic energies, gas phase; reactants and products apart; closed-shell steps only)

C([CH:3]1OC[C:2]1=[CH2:1])=[O:4]>>C(=[CH:3]\OC[C:2]#[CH:1])/[OH:4]
broken C1-H5, C2-C3; formed O4-H5
Ea = 61.7 ± 0.3 kcal/mol, ΔE = 22.8 ± 0.3 kcal/mol

C=C1CO[CH:1]1C=[O:2]>>C=C1CO/[C:1]1=C/[OH:2]
broken C1-H3; formed O2-H3
Ea = 68.9 ± 0.3 kcal/mol, ΔE = 5.9 ± 0.3 kcal/mol

C=C1C[O:1][CH:2]1[CH:3]=O>>C=C(C[OH:1])[CH:2]=[C:3]=O
broken O1-C2, C3-H4; formed O1-H4
Ea = 72.8 ± 0.3 kcal/mol, ΔE = -17.7 ± 0.3 kcal/mol

C/N=C(/CCl)[NH2:3].N[O:1][C:2](=O)CO>>C/N=C(/CCl)[NH:3][C:2](=O)CO.N[OH:1]
broken O1-C2, N3-H4; formed O1-H4, C2-N3
Ea = 48.2 ± 0.8 kcal/mol, ΔE = 5.0 ± 0.8 kcal/mol

N/[C:4](CCl)=N\[CH3:3].NO[C:1](CO)=[O:2]>>NO[C@@:1](CO)([OH:2])[C@@:4](N)(CCl)N=[CH2:3]
broken C3-H5; formed C1-C4, O2-H5
Ea = 50.9 ± 0.9 kcal/mol, ΔE = 7.6 ± 0.8 kcal/mol

C/[N:3]=C(/CCl)[NH2:4].NO[C:1](CO)=[O:2]>>C[N:3](C(CCl)=[NH:4])[C:1](CO)(ON)[OH:2]
broken N4-H5; formed C1-N3, O2-H5
Ea = 52.0 ± 0.8 kcal/mol, ΔE = 0.8 ± 0.8 kcal/mol

N/[C:4](CCl)=N\[CH3:3].NO[C:1](CO)=[O:2]>>NO[C@@H:1](CO)[O:2][C@@:4](N)(CCl)N=[CH2:3]
broken C3-H5; formed C1-H5, O2-C4
Ea = 53.0 ± 0.8 kcal/mol, ΔE = 18.1 ± 0.8 kcal/mol

N/C(CCl)=N\[CH3:3].NO[C:1](CO)=[O:2]>>NO[C:1](CO)([OH:2])[CH2:3]/N=C(\N)CCl
broken C3-H4; formed C1-C3, O2-H4
Ea = 76.7 ± 0.9 kcal/mol, ΔE = -6.2 ± 0.8 kcal/mol

C/N=C(\C)[N:3](C(C)(C)C)[CH2:2][CH3:1]>>C/N=C(\C)[NH:3]C(C)(C)C.[CH2:1]=[CH2:2]
broken C1-H4, C2-N3; formed N3-H4
Ea = 72.7 ± 0.8 kcal/mol, ΔE = 12.8 ± 0.8 kcal/mol

Br[CH2:1]/C=C\[CH:2]1C[O:3]1>>Br/[CH:1]=C\C=[CH:2]/C[OH:3]
broken C1-H4, C2-O3; formed O3-H4
Ea = 48.5 ± 2.1 kcal/mol, ΔE = -12.2 ± 0.5 kcal/mol

BrC/C=C\[CH:1]1[CH2:2][O:3]1>>BrC/C=C\[CH2:1][CH:2]=[O:3]
broken C1-O3, C2-H4; formed C1-H4
Ea = 53.7 ± 2.1 kcal/mol, ΔE = -21.6 ± 0.5 kcal/mol

BrC/[CH:1]=C\[CH:2]1[CH2:3][O:4]1>>BrC[CH2:1]/C=[CH:2]\[CH:3]=[O:4]
broken C2-O4, C3-H5; formed C1-H5
Ea = 54.7 ± 2.1 kcal/mol, ΔE = -23.8 ± 0.5 kcal/mol

Br[CH2:1]/C=C\[CH:2]1C[O:3]1>>Br/[CH:1]=C/C=[CH:2]\C[OH:3]
broken C1-H4, C2-O3; formed O3-H4
Ea = 54.7 ± 0.5 kcal/mol, ΔE = -11.9 ± 0.5 kcal/mol